Easiest reactions found, calculated (gas phase, no zero-point energy; relative to separate molecules; products apart, ions in contact; closed-shell steps only; from a machine-learned potential)

Reactions of CC(C)(C)[NH+]1CC1S(C)(=O)=O

| product | barrier (kJ/mol) | reaction energy (kJ/mol) |
|---|---|---|
| C=[NH+]C(C(C)(C)C)S(C)(=O)=O | 335 ± 9 | -7 ± 3 |

Reactions of N=C(C=O)CCl.S[C@@H](Br)[C@H]1CO1

| product | barrier (kJ/mol) | reaction energy (kJ/mol) |
|---|---|---|
| N[C@](C=O)(CCl)S[C@@H](Br)[C@H]1CO1 | 86 ± 4 | -72 ± 4 |
| O/C=C(/CCl)NS[C@@H](Br)[C@H]1CO1 | 150 ± 4 | -22 ± 4 |

Reactions of COCB(C)COC

| product | barrier (kJ/mol) | reaction energy (kJ/mol) |
|---|---|---|
| C.COCB1COC1 | 253 ± 2 | 125 ± 2 |

Reactions of C[Si@@]1(S)C[C@H]1O.FC1=CC1(F)Cl

| product | barrier (kJ/mol) | reaction energy (kJ/mol) |
|---|---|---|
| C[Si@@]1(S)C[C@H]1O[C@]1(F)C[C@@]1(F)Cl | 150 ± 4 | -172 ± 4 |
| C[Si@@]1(S[C@]2(F)C[C@@]2(F)Cl)C[C@H]1O | 180 ± 4 | -167 ± 4 |

Reactions of CC(N)/N=C(/OBr)SO

| product | barrier (kJ/mol) | reaction energy (kJ/mol) |
|---|---|---|
| CC(N)N=C=O.[Br-].[OH+]=S | 106 ± 9 | 46 ± 9 |

Reactions of C/C=C/N(C)C.NNCCC=S

| product | barrier (kJ/mol) | reaction energy (kJ/mol) |
|---|---|---|
| CCC(NNCCC=S)N(C)C | 215 ± 4 | -71 ± 4 |
| CC[C@@H]([C@@H](CC=S)NN)N(C)C | 385 ± 4 | -76 ± 4 |

Reactions of C/C=C\CCCl.P/C=C(\Cl)CS

| product | barrier (kJ/mol) | reaction energy (kJ/mol) |
|---|---|---|
| C[C@@H](CCCCl)[C@H](P)/C(Cl)=C/S | 155 ± 4 | -99 ± 4 |

Reactions of CNC(=O)C#CC(=N)F

| product | barrier (kJ/mol) | reaction energy (kJ/mol) |
|---|---|---|
| CNC(=O)C#CC#N.F | 225 ± 3 | 7 ± 3 |
| C#CC(=N)F.CN=C=O | 298 ± 3 | 73 ± 3 |
| C#CC(=O)NC.N#CF | 445 ± 3 | 142 ± 3 |

Reactions of COCSS.O=C=C=CCS

| product | barrier (kJ/mol) | reaction energy (kJ/mol) |
|---|---|---|
| O=C(/C=C/CS)COCSS | 187 ± 9 | -165 ± 3 |

Reactions of C/C=N\C1(C(F)F)CC1

| product | barrier (kJ/mol) | reaction energy (kJ/mol) |
|---|---|---|
| C=C/N=C(/CC)C(F)F | 264 ± 3 | -25 ± 3 |

Reactions of CC1CC(NO)=C=N1

| product | barrier (kJ/mol) | reaction energy (kJ/mol) |
|---|---|---|
| CC1CC(=N)C#[N+]1.[OH-] | 58 ± 9 | 16 ± 9 |
| C[C@@H]1C[C@@]1(C#N)NO | 125 ± 3 | -222 ± 2 |

Reactions of CC(=O)C1ON(C)C=C1N=N

| product | barrier (kJ/mol) | reaction energy (kJ/mol) |
|---|---|---|
| C/N=C/C(C=O)(N=N)C(C)=O | 198 ± 9 | -124 ± 3 |
| C/N=C\C(C=O)(N=N)C(C)=O | 214 ± 9 | -101 ± 3 |
| C/C([O-])=C1\ON(C)C=C1N=[NH2+] | 216 ± 3 | 20 ± 3 |
| CC(=O)C1=C=CN(C)O1.N#N.[H][H] | 284 ± 4 | 9 ± 3 |